Isomers by computed energy, kcal/mol (electronic energies, gas phase; best shapes found; ±0.8 kcal/mol)

CO/C(CF)=N/CS(C)(=O)=O < CO/C(CF)=[NH+]/C=S(C)(=O)[O-] < CO/C(CF)=N/C=S(C)(=O)O < COC1(CF)N=C[SH](C)(=O)O1
0.0, 36.2, 45.8, 59.9

---

COC(=O)C/C(=N\CBr)OC < COC1=N[C@H](Br)[C@](O)(OC)C1 < CO[C@]1(O)C[C@]1(/N=C\Br)OC
0.0, 6.5, 51.0